Addition: 15 computed examples (gas phase, electronic energies; relative to separate molecules; closed-shell steps only)

(barrier, reaction energy; kJ/mol)
C/N=C(\N)CCl.C1=CCSC=C1 | CN(/C(N)=C/Cl)C1C=CSCC1 | 169 ± 4 | -18 ± 4
C/N=C(/O)S.O=C(Br)CCl | C=N[C@@](O)(S)[C@](O)(Br)CCl | 219 ± 3 | 1 ± 3
Cl/C=C\C1CN1.FC(CS)CS | F[C@@H](CS)CS[C@H](CCl)[C@@H]1CN1 | 219 ± 9 | -93 ± 4
C1=C2CNCN2N1.S=C1O[C@@H]2N[C@H]12 | S=C1O[C@H]2[C@@H]1N2[C@@H]1NN2CNC[C@@H]12 | 165 ± 4 | -144 ± 4
C=C(S)C(C)=N.OC1=CCSS1 | C/C(N)=C(\S)CC1C=C(O)SS1 | 154 ± 4 | -92 ± 4
C=NCC(C)=S.NC1=CC(Cl)C1 | CC(=S)CNC[C@@H]1C(=N)C[C@@H]1Cl | 78 ± 4 | -94 ± 4
C#CSSSC.CC(=N)BO | C=C(OBC(C)=N)SSSC | 231 ± 4 | -116 ± 3
C/N=C(/O)S.O=C(Br)CCl | C/N=C(/O)SC(O)(Br)CCl | 181 ± 3 | -28 ± 3
N=C1C=CC1=O.OC1=C(F)N2CN12 | N=C1C=C[C@@]1(O)[C@@]1(F)C(=O)N2CN21 | 34 ± 4 | -182 ± 4
C=NCC(C)=S.NC1=CC(Cl)C1 | CC(=S)CNC[C@@H]1C(N)=C[C@H]1Cl | 147 ± 4 | -91 ± 4
BrC1C=CS1.S=C=CC(=S)Br | S=C(Br)C#CS[C@@H]1CS[C@@H]1Br | 131 ± 3 | -46 ± 3
C=NC(C)=O.CON1OP1C(=O)CCl | CON1OP1C(=O)C(Cl)C/N=C(/C)O | 160 ± 4 | -99 ± 4
C#CCCCS.C1=NC12CS2 | C#CCCCS[C@@H]1N[C@]12CS2 | 152 ± 3 | -130 ± 3
N#COC1CN1.NC1CBS1 | N=C(N[C@@H]1CBS1)O[C@@H]1CN1 | 191 ± 3 | -129 ± 3
OC1COP1.S=C=C1OCP1 | S=C(O[C@@H]1COP1)[C@@H]1OCP1 | 151 ± 3 | -169 ± 3